Computed reactions, easiest found (gas phase, no zero-point energy; reactants and products apart; closed-shell steps only)

C=CC(C)(S)N(C)C=O
→ C=CC(C)=S.CNC=O: activation energy 41.6 ± 0.6 kcal/mol   ΔE = +8.5 ± 0.6 kcal/mol
→ C=C[C@@]1(C)S[C@@H](O)N1C: activation energy 46.0 ± 0.6 kcal/mol   ΔE = +13.2 ± 0.7 kcal/mol
→ C/N=C\O.C=CC(C)=S: activation energy 49.4 ± 0.6 kcal/mol   ΔE = +23.5 ± 0.6 kcal/mol
→ C=CC(=C)N(C)C=O.S: activation energy 49.6 ± 0.7 kcal/mol   ΔE = +13.9 ± 0.6 kcal/mol  (loss of hydrogen sulfide)
→ C/C=C(/C)S.C=NC=O: activation energy 54.4 ± 0.6 kcal/mol   ΔE = +22.3 ± 0.6 kcal/mol
→ C/N=C\OC/C=C(/C)S: activation energy 57.1 ± 0.6 kcal/mol   ΔE = +14.3 ± 0.6 kcal/mol  ([3,3] sigmatropic shift)
→ C/N=C\O.C=CC(=C)S: activation energy 62.5 ± 0.7 kcal/mol   ΔE = +28.4 ± 0.6 kcal/mol
→ C/C=C(\C)S.CN=C=O: activation energy 62.9 ± 0.6 kcal/mol   ΔE = +3.7 ± 0.6 kcal/mol
→ C=C.CC(=S)N(C)C=O: activation energy 87.3 ± 0.7 kcal/mol   ΔE = +8.5 ± 0.6 kcal/mol  (loss of ethylene)


N#CC1(F)CN1.NCNOCN
→ N=C(NCNOCN)C1(F)CN1: activation energy 44.6 ± 0.9 kcal/mol   ΔE = -23.3 ± 0.8 kcal/mol  (addition)
→ N=C(NCONCN)C1(F)CN1: activation energy 53.4 ± 0.9 kcal/mol   ΔE = -20.2 ± 0.8 kcal/mol  (addition)


C=C(O)C1(C)CN1
→ C=[NH+][C-](C)C(=C)O: activation energy 45.6 ± 0.5 kcal/mol   ΔE = +14.4 ± 0.5 kcal/mol  (ring opening)
→ CC(=O)C1(C)CN1: activation energy 60.1 ± 0.5 kcal/mol   ΔE = -10.8 ± 0.5 kcal/mol  ([1,3] hydrogen shift)
→ C[C@]1(O)N2C[C@]21C: activation energy 64.6 ± 0.5 kcal/mol   ΔE = +14.0 ± 0.5 kcal/mol
→ C=C(O)/C(C)=C\N: activation energy 65.4 ± 2.1 kcal/mol   ΔE = -14.4 ± 0.5 kcal/mol
→ C/C(O)=C(/C)C=N: activation energy 67.4 ± 2.1 kcal/mol   ΔE = -15.9 ± 0.5 kcal/mol
→ C=C(O)/C(C)=N/C: activation energy 73.8 ± 0.5 kcal/mol   ΔE = -13.6 ± 0.5 kcal/mol
→ C#CC1(C)CN1.O: activation energy 84.3 ± 0.5 kcal/mol   ΔE = +33.8 ± 0.5 kcal/mol  (loss of water)


CC[C@@H]1[C@@H]2C=C[C@@H](Br)[C@@H]21
→ C/C=C/[C@@H]1C=CC[C@H]1Br: activation energy 42.8 ± 0.6 kcal/mol   ΔE = -5.7 ± 0.6 kcal/mol
→ CCCC1C=CC=C1Br: activation energy 71.9 ± 2.1 kcal/mol   ΔE = -7.4 ± 0.6 kcal/mol